Isomers, calculated energies in kcal/mol (gas phase, no zero-point energy; best shapes found; from a machine-learned potential, ±0.7 kcal/mol)

C/N=c1\oc(Cl)cs1 < C=N[C@]12O[C@@H](Cl)[C@H]1S2 < C/N=C1\OC(Cl)[C]S1
0, 32, 42

C/C=C(/C)C1=C(F)CCCC1 < CC/C(C)=C1/CCCC=C1F < CC[C@H]1C[C@]12CCCC=C2F
0, 2, 8